Isomers, calculated energies in eV (gas phase, electronic energies; best shapes found; from a machine-learned potential)

| isomer | energy |
|---|---|
| C=C(N)[SiH2]C=C=N | 0.00 |
| CC(=N)[SiH2]C#CN | 0.35 ± 0.02 |
| C=C(N)[SiH2]C#CN | 0.36 ± 0.02 |
| CC(=[NH2+])[SiH2]C#C[NH-] | 1.34 ± 0.02 |

---

| isomer | energy |
|---|---|
| C/N=C(/S)CCC=O | 0.00 |
| C=C(S)N(C)CC=O | 0.51 ± 0.02 |
| CC1CC(=S)N(C)O1 | 0.62 ± 0.02 |
| C=CON(C)C(C)=S | 1.56 ± 0.02 |
| C=CON(C)C(=C)S | 2.30 ± 0.02 |

---

| isomer | energy |
|---|---|
| Cc1cc(C#CN=O)c(S)o1 | 0.00 |
| C/C=C1/C(=C=[N+]=O)/C1=C(\[O-])S | 0.97 ± 0.03 |
| CC=C=C(C#CN=O)C(=O)S | 1.16 ± 0.03 |

---

| isomer | energy |
|---|---|
| O/C=C1/CCC=NC1=S | 0.00 |
| O=CC1=C(S)N=CCC1 | 0.07 ± 0.03 |
| O/C=C1/CC=CN=C1S | 0.32 ± 0.03 |
| O[C@@H]1[C@H]2CC[C@@]13SC3=N2 | 2.14 ± 0.03 |

---

| isomer | energy |
|---|---|
| CC(C)=C/C=C(\C)Br | 0.00 |
| C=C(C)/C=C/C(C)Br | 0.01 ± 0.02 |
| C=C(Br)CC=C(C)C | 0.25 ± 0.02 |
| C=C(C)[C@@H]1C[C@@]1(C)Br | 0.49 ± 0.02 |

---

| isomer | energy |
|---|---|
| C=CCO/C=C/C(C)=O | 0.00 |
| C=CCO/C=C/CC=O | 0.48 ± 0.02 |
| C=CCOC/C=C\C=O | 0.60 ± 0.02 |
| C=CC[C@@H](C=O)[C@H]1CO1 | 0.70 ± 0.02 |
| C=CC[C@@H](C=O)[C@@H]1CO1 | 0.71 ± 0.02 |
| C=CCO/C=C/C1CO1 | 1.43 ± 0.02 |
| C=CCO/C=C/C1[CH-][OH+]1 | 4.25 ± 0.02 |

---

| isomer | energy |
|---|---|
| NC1CCNN1 | 0.00 |
| CCNNC=N | 0.16 ± 0.02 |
| N=CCCNN | 0.57 ± 0.02 |
| NC1[CH-]CN[NH2+]1 | 2.89 ± 0.02 |
| NC1[CH-]C[NH2+]N1 | 2.98 ± 0.02 |

---

| isomer | energy |
|---|---|
| CC[Si@@]12N[C@@H](C[C@@H]1C)O[C@H]2Cl | 0.00 |
| CC[Si@@]1(C)[C@H](Cl)OC(=N)[C@@H]1C | 0.07 ± 0.03 |
| C=C[Si@@](C)(CC)[C@H](Cl)OC=N | 0.90 ± 0.03 |

---

| isomer | energy |
|---|---|
| C=C(C=O)CC1(O)CN=NO1 | 0.00 |
| CC(=C=O)CC1(O)CN=NO1 | 0.19 ± 0.03 |
| C[C@@]1(C=O)C[C@@]2(CN=NO2)O1 | 0.44 ± 0.03 |

---

| isomer | energy |
|---|---|
| C=CCC(C=O)CC(=C)C(C)=O | 0.00 |
| C=CC/C=C/OCC(=C)C(C)=O | 0.76 ± 0.02 |
| C=C[C@@H]1C[C@H]1OCC(=C)C(C)=O | 1.16 ± 0.02 |
| C=CC/C=C/OCC1(C)CC1=O | 1.86 ± 0.02 |